[3,3] sigmatropic shift, calculated barrier (electronic energies, gas phase; closed-shell steps only)

(barrier; kcal/mol)
- C=C(CC#N)CO/C=C\N(C)C → C=C(CC#N)CC(C=O)N(C)C: 28.2 ± 0.8
- C=COCC(=C)CO → C=C(CO)CCC=O: 29.3 ± 0.3
- C=COCC(=C)CCl → C=C(CCl)CCC=O: 32.2 ± 0.6
- C#CC(=C)CO/C=C/c1ccc(C)cc1 → C#CC(=C)CC(C=O)c1ccc(C)cc1: 33.4 ± 0.7
- C=C(CCO)CO/C=C/B(O)O → C=C(CCO)CC(C=O)B(O)O: 36.7 ± 0.8
- C=C[C@](ON)(ON=C)[C@H](C)Cl → CC(Cl)/C(=C/CCN=O)ON: 41.6 ± 0.8